N#CCC(=O)O with 7 partners: lowest calculated barriers found (gas phase, no zero-point energy; relative to separate molecules; from a machine-learned potential, ±0.7 kcal/mol)

- dimethylborane → CB(C)/N=C\CC(=O)O (barrier 11.2 kcal/mol, reaction energy -38.4 kcal/mol)
- phosphaethene → CPOC(=O)CC#N (barrier 12.8 kcal/mol, reaction energy -33.5 kcal/mol)
- methyl vinyl ether → COC(C)OC(=O)CC#N (barrier 19.2 kcal/mol, reaction energy -20.1 kcal/mol)
- phenol → N#CCC(O)(O)C1C=CC=CC1=O (barrier 30.6 kcal/mol, reaction energy 12.6 kcal/mol)
- trimethylphosphine → CP(C)(C)(CC#N)C(=O)O (barrier 34.4 kcal/mol, reaction energy 18.9 kcal/mol)
- 2-methoxybutadiene → C=C(OC)C(C)N=C=CC(=O)O (barrier 37.8 kcal/mol, reaction energy -1.0 kcal/mol)
- hydrogen sulfide → N#CCC(O)(O)S (barrier 41.2 kcal/mol, reaction energy 2.7 kcal/mol)